Calculated relative energies of isomers, kcal/mol (electronic energies, gas phase; best shapes found)

| isomer | energy |
|---|---|
| CC(C)=CC=O | 0.0 |
| CC/C=C\C=O | 4.5 ± 0.3 |
| CC1C=COC1 | 5.2 ± 0.3 |
| C=CC(C)C=O | 6.5 ± 0.3 |
| C1OC[C@H]2C[C@@H]12 | 13.8 ± 0.3 |
| C[C-]1C=C[OH+]C1 | 80.6 ± 0.3 |

---

| isomer | energy |
|---|---|
| OB(O)C1=COCC(Br)C1 | 0.0 |
| C=C(CC(Br)C=O)B(O)O | 12.3 ± 0.7 |
| C=C(CO/C=C/Br)B(O)O | 31.0 ± 0.7 |

---

| isomer | energy |
|---|---|
| C=C1COC(=C)C1(C)C | 0.0 |
| C=C(C)C(=C)CCC=O | 0.6 ± 0.4 |
| C=C1CO[C@@H]2CC[C@]12C | 7.7 ± 0.4 |
| C=COCC(=C)C(=C)C | 18.0 ± 0.4 |
| C=COCC1=C(C)CC1 | 25.4 ± 0.4 |

---

| isomer | energy |
|---|---|
| COC(=O)C1=CC(C)OC1 | 0.0 |
| C=C(CCC=O)C(=O)OC | 1.0 ± 0.4 |
| C=COCC(=C)C(=O)OC | 19.5 ± 0.4 |
| C=C([CH-]/[O+]=C\C)C(=O)OC | 55.3 ± 0.4 |